Easiest reactions found, calculated (electronic energies, gas phase; products apart; closed-shell steps only)

Start: OB(O)[C@H]1CCC=C[C@H]1Cl
→ Cl.OB(O)C1C=CC=CC1: barrier 1.77 ± 0.03 eV; ΔE 0.77 ± 0.03 eV
→ OB1O[C@@H]2CCC[C@H]1[C@@H]2Cl: barrier 3.15 ± 0.03 eV; ΔE -0.05 ± 0.03 eV
→ OB1O[C@@H]2CC[C@H]1[C@H](Cl)C2: barrier 3.23 ± 0.03 eV; ΔE -0.08 ± 0.03 eV
→ C=C[C@@H](Cl)[C@H](C=C)B(O)O: barrier 4.05 ± 0.09 eV; ΔE 1.04 ± 0.03 eV


Start: OCCC1CC=CCC1
→ C=CC=C.C=CCCO: barrier 2.98 ± 0.02 eV; ΔE 1.83 ± 0.02 eV
→ C=CC1CC=CCC1.O: barrier 3.11 ± 0.02 eV; ΔE 0.49 ± 0.02 eV
→ C1C[C@@H]2CC[C@@H](CC2)O1: barrier 3.14 ± 0.02 eV; ΔE -0.19 ± 0.02 eV
→ C=CCCC(=C)CCO: barrier 3.89 ± 0.09 eV; ΔE 0.95 ± 0.02 eV
→ C=CCC/C=C/CCO: barrier 4.04 ± 0.09 eV; ΔE 0.96 ± 0.02 eV
→ C=C/C=C\CCCCO: barrier 4.98 ± 0.02 eV; ΔE 0.83 ± 0.02 eV
→ CC/C=C\C=C\CCO: barrier 4.99 ± 0.02 eV; ΔE 0.73 ± 0.02 eV


Start: C[C@H]1C=CCC[C@H]1[C@@H]1CO1
→ C[C@H]1C=CCC[C@H]1CC=O: barrier 2.59 ± 0.09 eV; ΔE -0.93 ± 0.02 eV
→ C.C1=CC[C@@H]([C@@H]2CO2)C=C1: barrier 3.52 ± 0.02 eV; ΔE 0.80 ± 0.02 eV
→ C=CC[C@H](C)C(=C)[C@@H]1CO1: barrier 4.04 ± 0.02 eV; ΔE 0.97 ± 0.02 eV
→ C[C@H]1C[C@@H]2CC[C@H]1[C@H]1O[C@@H]21: barrier 4.52 ± 0.02 eV; ΔE -0.61 ± 0.02 eV


Start: CN(C)[C@H]1C=CCC[C@H]1N
→ C=C/C=C/N(C)C.C=CN: barrier 2.48 ± 0.03 eV; ΔE 1.34 ± 0.03 eV